Lowest calculated barriers found (gas phase, electronic energies; reactants and products apart; closed-shell steps only)

reactant: CC(C)(F)[SiH2]ON
product: C=C(C)[SiH2]ON.F
barrier: 44.5 ± 0.5 kcal/mol
reaction energy: 11.6 ± 0.5 kcal/mol

reactant: CC(C)(F)[SiH2]ON
product: CC(C)(F)O[SiH2]N
barrier: 47.4 ± 2.1 kcal/mol
reaction energy: -69.9 ± 0.5 kcal/mol

reactant: CC(C)(F)[SiH2]ON
product: CC(C)(F)[SiH](N)O
barrier: 49.5 ± 0.5 kcal/mol
reaction energy: -75.7 ± 0.5 kcal/mol

reactant: CC(C)(F)[SiH2]ON
product: CC(C)(F)[SiH-]O[NH3+]
barrier: 58.5 ± 0.5 kcal/mol
reaction energy: 45.9 ± 0.5 kcal/mol

reactant: CC(C)(F)[SiH2]ON
product: CC(C)(F)[SiH2]NO
barrier: 61.4 ± 0.5 kcal/mol
reaction energy: 12.7 ± 0.5 kcal/mol

reactant: CC(C)(F)[SiH2]ON
product: CC(C)(F)[SiH]1NO1.[H][H]
barrier: 68.9 ± 0.5 kcal/mol
reaction energy: 32.3 ± 0.5 kcal/mol

reactant: CC(C)(F)[SiH2]ON
product: CC(C)=[SiH]ON.F
barrier: 74.1 ± 0.5 kcal/mol
reaction energy: 35.8 ± 0.5 kcal/mol

reactant: CC(C)(F)[SiH2]ON
product: CC(C)F.N1O[SiH2]1
barrier: 79.8 ± 0.5 kcal/mol
reaction energy: 24.5 ± 0.5 kcal/mol

---

reactant: C=C=C=NSS.C[C@H]1[C@@H]2N[C@]12C
product: C[C@H]1[C@@H]2N[C@]12CCC#CNSS
barrier: 60.3 ± 2.2 kcal/mol
reaction energy: -27.5 ± 0.9 kcal/mol

---

reactant: C=C=C(C=C)O[C@H](N)[C@@H](C)Cl
product: C=CC(=O)C=C.CC(Cl)C=N
barrier: 34.9 ± 0.8 kcal/mol
reaction energy: -5.5 ± 0.8 kcal/mol

reactant: C=C=C(C=C)O[C@H](N)[C@@H](C)Cl
product: C=C=C(O)C=C.CC(Cl)C=N
barrier: 55.9 ± 0.9 kcal/mol
reaction energy: 17.4 ± 0.8 kcal/mol

---

reactant: CC(O)(/C=C/CBr)ON
product: CC(=O)/C=C/CBr.NO
barrier: 47.2 ± 0.6 kcal/mol
reaction energy: 10.6 ± 0.6 kcal/mol

reactant: CC(O)(/C=C/CBr)ON
product: C[C@]1(ON)O[C@H]1CCBr
barrier: 73.8 ± 0.6 kcal/mol
reaction energy: 14.0 ± 0.6 kcal/mol

reactant: CC(O)(/C=C/CBr)ON
product: CC(=C=CCBr)ON.O
barrier: 78.8 ± 0.6 kcal/mol
reaction energy: 33.8 ± 0.6 kcal/mol

---

reactant: CC[C@H]1SC[C@H](F)C=C1C
product: CCC1SC=CC=C1C.F
barrier: 56.8 ± 0.7 kcal/mol
reaction energy: 6.4 ± 0.7 kcal/mol

reactant: CC[C@H]1SC[C@H](F)C=C1C
product: C=S.CC/C=C(C)\C=C\F
barrier: 58.8 ± 0.7 kcal/mol
reaction energy: 47.0 ± 0.7 kcal/mol

reactant: CC[C@H]1SC[C@H](F)C=C1C
product: C=C(F)/C=C(/C)C(S)CC
barrier: 82.2 ± 2.1 kcal/mol
reaction energy: 17.7 ± 0.7 kcal/mol

---

reactant: CCCCC(C)(C)C(Cl)C=O
product: C=C(C)CCCC.O/C=C/Cl
barrier: 56.5 ± 0.8 kcal/mol
reaction energy: 32.8 ± 0.8 kcal/mol

reactant: CCCCC(C)(C)C(Cl)C=O
product: CCCCC(C)(C)C=C=O.Cl
barrier: 71.0 ± 2.1 kcal/mol
reaction energy: 14.8 ± 0.8 kcal/mol

reactant: CCCCC(C)(C)C(Cl)C=O
product: CCCCC(C)(C)/C(Cl)=C\O
barrier: 72.6 ± 0.8 kcal/mol
reaction energy: 9.7 ± 0.8 kcal/mol

reactant: CCCCC(C)(C)C(Cl)C=O
product: CC[C@H]1CC(C)(C)[C@@H](Cl)[C@H]1O
barrier: 80.1 ± 0.8 kcal/mol
reaction energy: -12.3 ± 0.8 kcal/mol

reactant: CCCCC(C)(C)C(Cl)C=O
product: C.CCCC/C(C)=C(/Cl)C=O
barrier: 104.2 ± 0.8 kcal/mol
reaction energy: 15.6 ± 0.8 kcal/mol

reactant: CCCCC(C)(C)C(Cl)C=O
product: C=C(C)C(Cl)C=O.CCCC
barrier: 114.5 ± 0.8 kcal/mol
reaction energy: 22.1 ± 0.8 kcal/mol

---

reactant: C/N=C\CC(=N)N1NN1
product: C/N=C\CC(=N)[N-][NH+]=N
barrier: 34.7 ± 2.1 kcal/mol
reaction energy: -31.3 ± 0.6 kcal/mol

---

reactant: CC1(C)CN=NC1C#CF
product: CC1(C)CC1C#CF.N#N
barrier: 38.6 ± 2.1 kcal/mol
reaction energy: -31.6 ± 0.7 kcal/mol

reactant: CC1(C)CN=NC1C#CF
product: C=C(C)C/N=N\C=C=CF
barrier: 49.2 ± 0.8 kcal/mol
reaction energy: 16.6 ± 0.7 kcal/mol

reactant: CC1(C)CN=NC1C#CF
product: CC1(C)C=NN2/C(=C/F)C21
barrier: 53.2 ± 0.8 kcal/mol
reaction energy: -8.2 ± 0.7 kcal/mol